Calculated barriers (electronic energies, gas phase; relative to separate molecules; closed-shell steps only; ±0.6 kcal/mol)

reactant: C[C@H:1]1/C(=N\[SiH3])CC[C@:2]1(C)[Cl:3]
product: C[C:1]1=[C:2](C)CC/C1=N/[SiH3].[ClH:3]
bonds: broken C1-H4, C2-Cl3; formed Cl3-H4
barrier: 47.5 kcal/mol

reactant: C[C@H]1/C(=N\[SiH3])CC[C@:1]1([CH3:2])[Cl:3]
product: CC1/C(=N\[SiH3])CC[C:1]1=[CH2:2].[ClH:3]
bonds: broken C1-Cl3, C2-H4; formed Cl3-H4
barrier: 49.4 kcal/mol

reactant: C[C@H]1/C(=[N:1]\[SiH3])[CH2:2]C[C@]1(C)Cl
product: C[C@H]1C([NH:1][SiH3])=[CH:2]C[C@]1(C)Cl
bonds: broken C2-H3; formed N1-H3
barrier: 71.1 kcal/mol

reactant: C[C@]1(Cl)CC/[C:3](=N/[SiH3])[C@@H:2]1[CH3:1]
product: CC(Cl)(CC/[CH:3]=N/[SiH3])[CH:2]=[CH2:1]
bonds: broken C1-H4, C2-C3; formed C3-H4
barrier: 88.9 kcal/mol

reactant: C[C@H:1]1/C(=N\[SiH3])CC[C@@:2]1(Cl)[CH3:3]
product: C[CH2:1]/C(CC[C:2](Cl)=[CH2:3])=N\[SiH3]
bonds: broken C1-C2, C3-H4; formed C1-H4
barrier: 111.0 kcal/mol

reactant: C[CH:1]1C=CN=C=[CH:2]1
product: C/[CH:1]=C/C=N\C#[CH:2]
bonds: broken C1-C2
barrier: 29.6 kcal/mol

reactant: C[CH:1]1C=CN=C=[CH:2]1
product: C/[CH:1]=C\C=N/C#[CH:2]
bonds: broken C1-C2
barrier: 31.4 kcal/mol

reactant: C[CH:1]1C=C=[N:2][CH:3]=[CH:4]1
product: C/[CH:1]=C\C#[N:2].[CH:3]#[CH:4]
bonds: broken C1-C4, N2-C3
barrier: 36.9 kcal/mol

reactant: C[CH:1]1C=CN=C=[CH:2]1
product: C[C:1]1=C[CH-][N+]#C[CH2:2]1
bonds: broken C1-H3; formed C2-H3
barrier: 44.1 kcal/mol

reactant: C[CH:1]1C=C=NC=[CH:2]1
product: C[C:1]1=C[C]N=C[CH2:2]1
bonds: broken C1-H3; formed C2-H3
barrier: 47.5 kcal/mol

reactant: CC1[CH:1]=C=NC=[CH:2]1
product: CC1[C:1]#CN=C[CH2:2]1
bonds: broken C1-H3; formed C2-H3
barrier: 59.9 kcal/mol

reactant: C=N/C(=N\C)[NH2:1].NC1NN=[C:3]1[CH3:2]
product: C=N/C(=N\C)[NH:1][C:3]1=NNC1N.[CH4:2]
bonds: broken N1-H4, C2-C3; formed N1-C3, H4-C2
barrier: 109.3 kcal/mol